[R]C1CC1C=C: calculated barriers against R (gas phase, no zero-point energy; closed-shell steps only; lowest routes found; machine-learned potential)

R = fluoromethyl: C=C[C@H]1C[C@H]1CF → C=C=CCCCF

| R | barrier (kcal/mol) | reaction energy (kcal/mol) |
|---|---|---|
| 4-cyanophenyl | 56.7 ± 0.9 | 5.7 ± 0.9 |
| dimethylamino | 62.2 ± 0.6 | 7.9 ± 0.6 |
| cyclobutyl | 62.9 ± 2.0 | 5.5 ± 0.4 |
| fluoromethyl | 64.5 ± 2.1 | 4.8 ± 0.5 |
| 2-hydroxyethyl | 64.5 ± 2.0 | 6.3 ± 0.3 |
| H | 65.0 ± 2.0 | 4.4 ± 0.2 |